Calculated reaction energies (electronic energies, gas phase; ±0.6 kcal/mol)

{"reactant": "O[SiH2]N1C[C@@H]2SS[C@@H]21", "reactions_kcal_mol": [{"product": "O[SiH2]N1CC2C1S2=S", "reaction_energy": 8, "type": "[1,2] shift of a group"}]}